Substituent effects on [R]CC=O with ozone (addition), computed (electronic energies, gas phase; relative to separate molecules; lowest routes found; ±1.1 kcal/mol)

R = silyl: O=CC[SiH3].O=[O+][O-] → O=CC([SiH3])OOO

R,barrier relative to R = H / kcal/mol,reaction energy / kcal/mol
H,0.0,-39.0
silyl,-4.0,-39.1
4-methoxyphenyl,-10.3,-42.9
acetyl,-4.9,-43.7
dimethylamino,-20.9,-46.5
(R = H: 28.8 kcal/mol)